Lowest calculated barriers found (gas phase, electronic energies; products apart; from a machine-learned potential)

Start: CC(=O)CNC(C)=O
→ CC(=O)N/C=C(/C)O: barrier 37.2 ± 0.6 kcal/mol, ΔE = 6.4 ± 0.6 kcal/mol
→ CC1=NCC(C)(O)O1: barrier 45.1 ± 0.6 kcal/mol, ΔE = 7.6 ± 0.6 kcal/mol
→ CC(=O)C/N=C(\C)O: barrier 48.7 ± 0.6 kcal/mol, ΔE = 14.9 ± 0.6 kcal/mol
→ CC(=O)C/N=C(/C)O: barrier 52.1 ± 0.6 kcal/mol, ΔE = 13.8 ± 0.6 kcal/mol
→ C=C1CNC(C)(O)O1: barrier 52.1 ± 0.6 kcal/mol, ΔE = 23.1 ± 0.6 kcal/mol
→ CC(=O)N1CC1(C)O: barrier 54.5 ± 0.6 kcal/mol, ΔE = 29.0 ± 0.6 kcal/mol
→ C=C1NCC(C)(O)O1: barrier 57.9 ± 0.6 kcal/mol, ΔE = 22.0 ± 0.6 kcal/mol
→ CC(=O)N/C=C(\C)O: barrier 68.1 ± 0.6 kcal/mol, ΔE = 12.9 ± 0.6 kcal/mol
→ C=C(O)NCC(C)=O: barrier 69.7 ± 0.6 kcal/mol, ΔE = 26.8 ± 0.6 kcal/mol
→ C=C(O)CNC(C)=O: barrier 70.5 ± 0.6 kcal/mol, ΔE = 9.7 ± 0.6 kcal/mol
→ CC(=N)OCC(C)=O: barrier 74.6 ± 0.6 kcal/mol, ΔE = 18.4 ± 0.6 kcal/mol
→ C.CC(=O)CN=C=O: barrier 88.9 ± 0.6 kcal/mol, ΔE = 17.3 ± 0.6 kcal/mol

Start: C[C@H]1[C@H](C=S)C=C[C@H]1C
→ CC1=C[C@H]2[C@@H](S)[C@H]2[C@@H]1C: barrier 33.1 ± 0.6 kcal/mol, ΔE = 4.5 ± 0.6 kcal/mol
→ CC1=C[C@H]2SC[C@H]2[C@@H]1C: barrier 45.9 ± 0.6 kcal/mol, ΔE = -5.9 ± 0.6 kcal/mol
→ C=CC(C)/C=C\C=C\S: barrier 48.2 ± 0.6 kcal/mol, ΔE = 16.7 ± 0.6 kcal/mol
→ C=S.CC1=CC=CC1C: barrier 52.5 ± 0.6 kcal/mol, ΔE = 23.2 ± 0.6 kcal/mol
→ C[C@H]1/C(=C\S)C=C[C@H]1C: barrier 58.7 ± 0.6 kcal/mol, ΔE = -4.6 ± 0.6 kcal/mol
→ C[C@@H]1[C@@H]2C[C@H]1[C@H](C=S)C2: barrier 80.6 ± 2.1 kcal/mol, ΔE = 13.0 ± 0.6 kcal/mol

Start: CCC(=O)COS(C)(=O)=O
→ C=S1(=O)OCC(O)(CC)O1: barrier 52.7 ± 0.7 kcal/mol, ΔE = 43.0 ± 0.7 kcal/mol
→ CC/C(O)=C/OS(C)(=O)=O: barrier 56.8 ± 0.7 kcal/mol, ΔE = 8.6 ± 0.7 kcal/mol
→ CC/C(O)=C\OS(C)(=O)=O: barrier 67.5 ± 0.7 kcal/mol, ΔE = 13.2 ± 0.7 kcal/mol
→ C=S(=O)(O)OCC(=O)CC: barrier 70.7 ± 0.7 kcal/mol, ΔE = 49.8 ± 0.7 kcal/mol
→ C/C=C(/O)COS(C)(=O)=O: barrier 72.9 ± 0.7 kcal/mol, ΔE = 12.7 ± 0.7 kcal/mol

Start: C[C@@H]1[C@@H](Br)OC=C=C[C@H]1F
→ C/C(=C\Br)C(F)/C=C/C=O: barrier 52.1 ± 0.7 kcal/mol, ΔE = -30.8 ± 0.7 kcal/mol
→ C[C@@H]1[C@@H](Br)C(C=O)=C[C@H]1F: barrier 57.4 ± 2.1 kcal/mol, ΔE = -49.0 ± 0.7 kcal/mol